Computed barriers and reaction energies (gas phase, no zero-point energy; reactants and products apart; closed-shell steps only; from a machine-learned potential, ±0.4 kcal/mol)

C#[CH:1].C[N:3](C)[CH3:2] → C#[C:1][CH3:2].C[NH:3]C (exchange): broken C1-H4, C2-N3; formed C1-C2, H4-N3; barrier 89.3 kcal/mol; ΔE = -8.8 kcal/mol

C#[CH:1].CN(C)[CH3:2] → C#[C:1][CH2:2]N(C)C.[H:3][H:4] (exchange): broken C1-H3, C2-H4; formed C1-C2, H3-H4; barrier 92.0 kcal/mol; ΔE = +9.0 kcal/mol